Easiest reactions found, calculated (electronic energies, gas phase; products apart; closed-shell steps only; machine-learned potential, ±0.6 kcal/mol)

reaction, barrier, reaction energy (kcal/mol)
CCC(C)(CS)CCO -> C=CC(C)(CC)CS.O | 70.5 | 9.7
CCC(C)(CS)CCO -> C=S.CCC(C)CCO | 76.2 | 26.8
CCC(C)(CS)CCO -> C/C(=C\S)CCO.CC | 82.6 | 19.3
CCC(C)(CS)CCO -> C=O.CCC(C)(C)CS | 90.9 | 16.7